Computed reactant, transition state and product (gas phase, no zero-point energy; from a machine-learned potential, ±0.6 kcal/mol)

C/C=C(/C=N)C(C)CC → CC[C@@H](C)C1=CN[C@@H]1C (ring closure (ring of 4))

Reactant (Å):
C 2.348 0.225 0.574
C 1.110 -0.213 1.283
C -0.098 -0.507 0.772
C -1.162 -0.910 1.718
N -1.142 -0.609 2.959
C -0.493 -0.491 -0.692
C 0.258 -1.534 -1.519
C -0.408 0.906 -1.318
C -1.276 1.929 -0.600
H 2.622 1.232 0.898
H 3.183 -0.424 0.838
H 2.253 0.235 -0.507
H 1.190 -0.293 2.362
H -1.982 -1.485 1.276
H -1.952 -1.006 3.429
H -1.553 -0.768 -0.726
H -0.129 -1.559 -2.538
H 0.146 -2.527 -1.086
H 1.323 -1.315 -1.571
H -0.717 0.828 -2.363
H 0.628 1.246 -1.327
H -0.970 2.044 0.439
H -2.322 1.622 -0.607
H -1.213 2.905 -1.080

Transition state (Å), 42.9 kcal/mol above it:
C 2.051 0.362 1.027
C 0.907 -0.533 1.376
C -0.310 -0.655 0.614
C -1.221 -0.631 1.642
N -0.569 -0.092 2.708
C -0.527 -0.617 -0.870
C 0.392 -1.582 -1.614
C -0.425 0.795 -1.469
C -1.310 1.819 -0.775
H 1.851 1.356 1.431
H 2.997 0.011 1.433
H 2.142 0.471 -0.053
H 1.123 -1.332 2.072
H -2.244 -0.993 1.677
H -0.845 -0.519 3.600
H -1.562 -0.946 -1.022
H 0.190 -1.565 -2.685
H 0.263 -2.602 -1.253
H 1.439 -1.308 -1.470
H -0.693 0.731 -2.527
H 0.615 1.127 -1.439
H -1.012 1.956 0.264
H -2.352 1.494 -0.776
H -1.258 2.784 -1.276

Product (Å), at 13.7 kcal/mol:
C 1.839 0.621 1.234
C 0.895 -0.538 1.446
C -0.372 -0.628 0.605
C -1.102 -0.572 1.731
N -0.012 -0.361 2.640
C -0.633 -0.637 -0.860
C 0.235 -1.685 -1.554
C -0.422 0.741 -1.501
C -1.351 1.812 -0.950
H 1.279 1.556 1.198
H 2.560 0.681 2.048
H 2.388 0.505 0.299
H 1.436 -1.486 1.503
H -2.151 -0.584 1.987
H 0.097 -1.084 3.344
H -1.686 -0.905 -1.000
H 0.021 -1.720 -2.622
H 0.067 -2.677 -1.136
H 1.292 -1.444 -1.431
H -0.573 0.642 -2.579
H 0.619 1.043 -1.362
H -1.168 1.984 0.110
H -2.394 1.510 -1.059
H -1.220 2.757 -1.476

Bond lengths, start to saddle to product (Å; atoms in order): C2–N5 2.83, 2.04, 1.51